Isomers by computed energy, kcal/mol (gas phase, no zero-point energy; best shapes found; machine-learned potential, ±0.7 kcal/mol)

C=C1CC1(/C=N/O)C(C)=S < C=C1CC1(CN=O)C(C)=S < C#CC/C(CN=O)=C(\C)S < C=NOS/C(C)=C1/CC1=C
0.0, 14.2, 14.9, 28.9

C[C@@](N)([SiH3])[C@H]1C=CCC1 < C[C@]1([SiH3])N[C@H]2CCC[C@H]21 < C[C@@]([NH3+])([SiH2-])[C@H]1C=CCC1
0.0, 5.1, 42.3

CC(F)=C=CCO < C[C@@H]1[C@H]2CO[C@@]12F < CC1=C(F)C1CO
0.0, 7.3, 21.9

CC(C#N)c1ccc(N)cc1 < CC(C#N)C1C=CC(=N)C=C1 < CC(C#N)C1=CCC(=N)C=C1
0.0, 25.7, 27.4